Computed reactions, easiest found (gas phase, no zero-point energy; relative to separate molecules; closed-shell steps only; machine-learned potential)

Reactant: CC(C)[C@@H]1[C@H](O)C[C@@]1(C)N
Product: CC(C)CC(C)(N)CC=O
Barrier: 77.4 ± 0.7 kcal/mol
Reaction energy: -9.0 ± 0.7 kcal/mol

Reactant: CC(C)[C@@H]1[C@H](O)C[C@@]1(C)N
Product: CC(=N)CC(O)CC(C)C
Barrier: 85.4 ± 0.7 kcal/mol
Reaction energy: -9.1 ± 0.7 kcal/mol

Reactant: CC(N)/C=C\S.COC#CC#N
Product: COC#CC(=N)[C@@H](C=S)[C@@H](C)N
Barrier: 26.4 ± 0.8 kcal/mol
Reaction energy: -9.2 ± 0.8 kcal/mol

Reactant: CC(N)/C=C\S.COC#CC#N
Product: COC1=C=C=N[C@@H]([C@H](C)N)[C@H]1S
Barrier: 35.1 ± 2.2 kcal/mol
Reaction energy: +13.5 ± 0.8 kcal/mol